Loss of carbon monoxide: 12 computed examples (electronic energies, gas phase; products apart; closed-shell steps only; from a machine-learned potential)

(barrier, reaction energy; eV)
- CC1=CCOC(=C=O)/C1=C\O → CC1=CCOC=C1C=O.[C-]#[O+]: 1.43 ± 0.02, -0.84 ± 0.02
- CSCC(=O)C(=O)CC=O → C=C(O)C(=O)CSC.[C-]#[O+]: 1.80 ± 0.03, 0.14 ± 0.03
- CP(C)CC(=O)C(=O)CC=O → C=C(O)C(=O)CP(C)C.[C-]#[O+]: 1.87 ± 0.03, 0.08 ± 0.03
- CCCC(=O)C(=O)C[N+](=O)[O-] → C=[N+]([O-])OC(=O)CCC.[C-]#[O+]: 2.39 ± 0.03, 0.41 ± 0.03
- CC(=O)C(=O)C[N+](=O)[O-] → C=[N+]([O-])OC(C)=O.[C-]#[O+]: 2.41 ± 0.03, 0.41 ± 0.03
- CC(C)CC(=O)C(=O)CC1CO1 → CC(C)CC(=O)CC1CO1.[C-]#[O+]: 2.73 ± 0.02, 0.04 ± 0.02
- N#CC1(C=O)CC1 → N=C=C1CC1.[C-]#[O+]: 2.80 ± 0.02, 1.68 ± 0.02
- CC(=O)C(=O)CN(C)C → CC(=O)CN(C)C.[C-]#[O+]: 2.91 ± 0.03, 0.04 ± 0.03
- C#CCCC(=O)C(=O)CC(C)=O → C#CCCC(=O)CC(C)=O.[C-]#[O+]: 3.71 ± 0.09, 0.12 ± 0.02
- CP(C)CC(=O)C(=O)CC1CC1 → CP(C)CC(=O)CC1CC1.[C-]#[O+]: 3.94 ± 0.10, 0.06 ± 0.04
- CC1(SNO)COC1=O → CC1(SNO)CO1.[C-]#[O+]: 3.98 ± 0.03, 1.27 ± 0.03
- C=NC(C)(F)C(=O)F → C=NC(C)(F)F.[C-]#[O+]: 3.99 ± 0.02, 0.23 ± 0.02